Computed activation energies (gas phase, no zero-point energy; relative to the pair in contact; machine-learned potential, ±0.04 eV)

reaction, barrier (eV)
C#CC1=CC(=O)C=CC1=O.C=[N+]([O-])[O-] -> C#CC1=C([O-])C=CC(=O)C1O[N+](=C)[O-] | 0.26
C#CC1=CC(=O)C=CC1=O.C=[N+]([O-])[O-] -> C#CC1=CC(=O)C(C[N+](=O)[O-])C=C1[O-] | 0.31
C#CC1=CC(=O)C=CC1=O.C=[N+]([O-])[O-] -> C#CC1(C[N+](=O)[O-])C=C([O-])C=CC1=O | 0.33
C=[N+]([O-])[O-].CN(C)CC(=O)N=[N+]=[N-] -> CN(C)CC([O-])(C[N+](=O)[O-])N=[N+]=[N-] | 0.48
C=[N+]([O-])[O-].CN(C)CC(=O)N=[N+]=[N-] -> CN(C)CC(=O)C[N+](=O)[O-].[N-]=[N+]=[N-] | 0.48
C=[N+]([O-])[O-].CN(C)CC(=O)N=[N+]=[N-] -> CN(C)C/C([O-])=N/[N+](=[N-])C[N+](=O)[O-] | 0.70
C=[N+]([O-])[O-].CN(C)CC(=O)N=[N+]=[N-] -> CN(C)/C=C(\[O-])N=[N+]=[N-].C[N+](=O)[O-] | 0.77
C=[N+]([O-])[O-].CN(C)CC(=O)N=[N+]=[N-] -> C=C([O-])N=[N+]=[N-].C=NC.C=[N+]([O-])O | 2.80
C=[N+]([O-])[O-].CN(C)CC(=O)N=[N+]=[N-] -> CC[N+](=O)[O-].C[N-]CC(=O)N=[N+]=[N-] | 3.55